Computed barriers and reaction energies (electronic energies, gas phase; reactants and products apart; closed-shell steps only; from a machine-learned potential)

C[C:1](C(=N)/N=C\[OH:3])=[O:2] → C[C:1]1([OH:2])C(=N)N=C[O:3]1 (rearrangement): broken O3-H4; formed C1-O3, O2-H4; reaction energy 2.0 ± 0.6 kcal/mol, activation energy 39.6 ± 0.6 kcal/mol

---

CC(F)(CF)[NH2:3].CC[C:1](=N)[SiH3:2] → CC(F)(CF)[NH:3][SiH3:2].CC[CH:1]=N (exchange): broken C1-Si2, N3-H4; formed C1-H4, Si2-N3; reaction energy -13.3 ± 0.8 kcal/mol, activation energy 53.7 ± 0.8 kcal/mol

CC(N)(F)[CH2:3][F:4].CC[C:1](=N)[SiH3:2] → CC[C:1](=N)[CH2:3]C(C)(N)F.[SiH3:2][F:4] (exchange): broken C1-Si2, C3-F4; formed C1-C3, Si2-F4; reaction energy -49.7 ± 0.8 kcal/mol, activation energy 71.4 ± 2.1 kcal/mol

---

CCC(=S)[CH:3]([S:2]C#[CH:1])[NH2:4] → C(=[CH2:1])=[S:2].CCC(=S)[CH:3]=[NH:4] (fragmentation): broken S2-C3, N4-H5; formed C1-H5; reaction energy 4.3 ± 0.6 kcal/mol, activation energy 23.7 ± 0.7 kcal/mol

C#CS[CH:1](N)C(CC)=[S:2] → C#CS/[C:1](N)=C(\CC)[SH:2] ([1,3] hydrogen shift): broken C1-H3; formed S2-H3; reaction energy -0.6 ± 0.6 kcal/mol, activation energy 69.2 ± 0.6 kcal/mol

---

C[CH:2]1[SiH2][O:3]1.NC(C[SiH3])[NH2:1] → C[C@H:2]([SiH2][OH:3])[NH:1][C@H](N)C[SiH3] (two become one): broken N1-H4, C2-O3; formed N1-C2, H4-O3; reaction energy -45.9 ± 0.6 kcal/mol, activation energy 26.4 ± 0.6 kcal/mol

C[CH:2]1[SiH2][O:3]1.NC(N)C[SiH3:1] → C[CH2:2][SiH2][O:3][SiH2:1]CC(N)N (two become one): broken Si1-H4, C2-O3; formed Si1-O3, H4-C2; reaction energy -90.2 ± 0.6 kcal/mol, activation energy 44.6 ± 0.6 kcal/mol

---

CCO[SiH]1COC[CH:1]=C1[SH:2] → CCO[SiH]1COC[CH2:1]C1=[S:2] ([1,3] hydrogen shift): broken S2-H3; formed C1-H3; reaction energy 0.5 ± 0.7 kcal/mol, activation energy 58.4 ± 0.7 kcal/mol

CCO[SiH:1]1C(S)=CC[O:3][CH2:2]1 → CCO[Si:1]1([CH3:2])C(S)=CC[O:3]1 (rearrangement): broken Si1-H4, C2-O3; formed Si1-O3, C2-H4; reaction energy -53.2 ± 0.7 kcal/mol, activation energy 59.4 ± 0.7 kcal/mol

CCO[SiH:1]1[CH2:2][O:3]CC=[C:4]1S → CCO[SiH:1]1[CH2:2][C:4](S)=CC[O:3]1 (rearrangement): broken Si1-C4, C2-O3; formed Si1-O3, C2-C4; reaction energy -40.8 ± 0.7 kcal/mol, activation energy 62.4 ± 0.8 kcal/mol

CCO[SiH]1[CH2:1][O:2][CH2:3]C=[C:4]1S → CCO[Si@H]([CH:1]=[O:2])[C@@H:4](S)C=[CH2:3] (rearrangement): broken C1-H5, O2-C3; formed C4-H5; reaction energy 7.5 ± 0.7 kcal/mol, activation energy 71.3 ± 0.7 kcal/mol

CCO[SiH]1[CH2:1][O:2][CH2:3]C=[C:4]1S → CCO[Si@@H]([CH:1]=[O:2])[C@@H:4](S)C=[CH2:3] (rearrangement): broken C1-H5, O2-C3; formed C4-H5; reaction energy 7.8 ± 0.7 kcal/mol, activation energy 73.0 ± 0.7 kcal/mol

CC[O:1][SiH:2]1COCC=[C:3]1[SH:4] → CC[OH+:1][SiH-:2]COCC=[C:3]=[S:4] (rearrangement): broken Si2-C3, S4-H5; formed O1-H5; reaction energy 79.8 ± 0.7 kcal/mol, activation energy 96.0 ± 0.7 kcal/mol

---

N/[CH:1]=[N:2]/OCO.O[CH:3]1C=[CH:4]SC1 → N[C@@H:1]([NH:2]OCO)[C@@H:4]1C=[C:3](O)CS1 (addition): broken C3-H5; formed C1-C4, N2-H5; reaction energy -8.3 ± 0.8 kcal/mol, activation energy 49.0 ± 0.8 kcal/mol

---

C[C@:1]12C=C[C@:2](C)(O1)[NH:3][CH2:4]2 → C[c:1]1cc[c:2](C)o1.[NH:3]=[CH2:4] (retro-[4+2] cycloaddition): broken C1-C4, C2-N3; reaction energy 7.7 ± 0.6 kcal/mol, activation energy 28.2 ± 0.6 kcal/mol

---

CO[C:1](S)(C1=C[NH:3]1)[Cl:2] → CO/[C:1](S)=C1C=[N:3]\1.[ClH:2] (loss of hydrogen chloride): broken C1-Cl2, N3-H4; formed Cl2-H4; reaction energy -4.8 ± 0.6 kcal/mol, activation energy 18.7 ± 0.6 kcal/mol

CO[C:1](S)(C1=C[NH:3]1)[Cl:2] → CO/[C:1](S)=C1C=[N:3]/1.[ClH:2] (loss of hydrogen chloride): broken C1-Cl2, N3-H4; formed Cl2-H4; reaction energy -3.4 ± 0.6 kcal/mol, activation energy 21.8 ± 0.6 kcal/mol

CO[C:1](C1=CN1)([SH:2])[Cl:3] → CO[C:1](C1=CN1)=[S:2].[ClH:3] (loss of hydrogen chloride): broken C1-Cl3, S2-H4; formed Cl3-H4; reaction energy -2.4 ± 0.6 kcal/mol, activation energy 29.2 ± 0.6 kcal/mol

C[O:1][C:2](Cl)(C1=CN1)[SH:3] → C[OH:1].Cl[C:2](C1=CN1)=[S:3] (loss of methanol): broken O1-C2, S3-H4; formed O1-H4; reaction energy 8.7 ± 0.6 kcal/mol, activation energy 38.0 ± 0.6 kcal/mol

SC(Cl)(O[CH3:1])C1=[CH:2][NH:3]1 → SC(Cl)(O[CH3:1])C1=[N:3][CH2:2]1 (rearrangement): broken C1-H4, N3-H5; formed C1-H5, C2-H4; reaction energy -33.2 ± 0.6 kcal/mol, activation energy 39.0 ± 0.6 kcal/mol

CO[C:1](Cl)(C1=C[NH:3]1)[SH:2] → CO/[C:1](Cl)=C1C=[N:3]/1.[SH2:2] (loss of hydrogen sulfide): broken C1-S2, N3-H4; formed S2-H4; reaction energy -0.2 ± 0.6 kcal/mol, activation energy 42.8 ± 0.6 kcal/mol

---

CSNC1C[CH2:1]1.C[C:2]1=C[N:3]1CCl → CSNC1C[CH:1]1[C:2]1(C)[CH-][NH+:3]1CCl (addition): broken C1-H4; formed C1-C2, H4-N3; reaction energy -10.7 ± 0.8 kcal/mol, activation energy 61.5 ± 1.0 kcal/mol

---

F[C@@H:1]1[O:2][C@@H:3]1F → F[CH2:1][C:3](F)=[O:2] (rearrangement): broken C1-O2, C3-H4; formed C1-H4; reaction energy -31.2 ± 0.3 kcal/mol, activation energy 59.7 ± 2.0 kcal/mol

F[C@H:1]1[O:2][C@H:3]1[F:4] → F[CH:1]([CH:3]=[O:2])[F:4] (rearrangement): broken C1-O2, C3-F4; formed C1-F4; reaction energy -17.5 ± 0.3 kcal/mol, activation energy 61.0 ± 0.4 kcal/mol

---

NCC(=C(Cl)[CH3:1])[CH2:2][NH2:3] → NCC(C(Cl)=[CH2:1])=[CH2:2].[NH3:3] (loss of ammonia): broken C1-H4, C2-N3; formed N3-H4; reaction energy 14.4 ± 0.6 kcal/mol, activation energy 53.0 ± 0.6 kcal/mol

NCC(CN)=[C:2]([CH3:1])[Cl:3] → NCC(CN)=[C:2]=[CH2:1].[ClH:3] (loss of hydrogen chloride): broken C1-H4, C2-Cl3; formed Cl3-H4; reaction energy 30.9 ± 0.6 kcal/mol, activation energy 61.6 ± 0.6 kcal/mol

NCC(=C(Cl)[CH3:1])[CH2:2]N → NC/C(C(Cl)=[CH2:1])=[CH:2]/N.[H:3][H:4] (loss of hydrogen): broken C1-H3, C2-H4; formed H3-H4; reaction energy 30.1 ± 0.6 kcal/mol, activation energy 70.4 ± 0.6 kcal/mol

C[C:1](Cl)=[C:2](CN)[CH2:3]N → C[C@:1]1(Cl)[C@H:2](CN)[C@@H:3]1N (rearrangement): broken C3-H4; formed C1-C3, C2-H4; reaction energy 6.5 ± 0.6 kcal/mol, activation energy 72.9 ± 0.6 kcal/mol

C[C:1](Cl)=[C:2](CN)C[NH2:3] → C[C@H:1](Cl)[C@@:2]1(CN)C[NH:3]1 (rearrangement): broken N3-H4; formed C1-H4, C2-N3; reaction energy 6.6 ± 0.6 kcal/mol, activation energy 82.1 ± 0.6 kcal/mol

CC(Cl)=[C:1](CN)[CH2:2][NH2:3] → C/C(Cl)=[CH:1]/CN.[CH2:2]=[NH:3] (fragmentation): broken C1-C2, N3-H4; formed C1-H4; reaction energy 22.5 ± 0.6 kcal/mol, activation energy 103.8 ± 0.6 kcal/mol

---

N[N:1]1COCN[S:2]1 → [NH2+]=[N:1]COCN[S-:2] (ring opening): broken N1-S2; reaction energy 24.9 ± 0.5 kcal/mol, activation energy 39.3 ± 2.1 kcal/mol

NN1C[O:1][CH2:2][NH:3]S1 → NN(C[OH:1])S[N:3]=[CH2:2] (rearrangement): broken O1-C2, N3-H4; formed O1-H4; reaction energy 9.1 ± 0.5 kcal/mol, activation energy 63.7 ± 0.5 kcal/mol

C1NS[N:2]([NH2:1])[CH2:3]O1 → C(NS[N:2]=[NH:1])O[CH3:3] (rearrangement): broken N1-H4, N2-C3; formed C3-H4; reaction energy 11.0 ± 0.5 kcal/mol, activation energy 68.7 ± 2.1 kcal/mol